Calculated relative energies of isomers, kJ/mol (gas phase, electronic energies; best shapes found; from a machine-learned potential, ±2 kJ/mol)

| isomer | energy |
|---|---|
| CC1=NCCC1 | 0 |
| C=CN=C(C)C | 75 |
| C=CNC(=C)C | 86 |
| C=C(C)N1CC1 | 155 |
| C=C([CH2-])[NH+]1CC1 | 409 |

| isomer | energy |
|---|---|
| CN[C@]1([C@@H](C)[SiH3])S[C@@H]1C | 0 |
| C/N=C(\[C@H](C)[SiH3])[C@H](C)S | 2 |
| CN[C@H](C(C)=S)[C@@H](C)[SiH3] | 20 |
| CN/C(=C(\C)S)C(C)[SiH3] | 22 |

| isomer | energy |
|---|---|
| C/C=C\C(=N\C)C(N)Cl | 0 |
| C=N[C@H](/C=C\C)[C@H](N)Cl | 5 |
| C=C[C@H]1[C@H]([C@H](N)Cl)N1C | 68 |

| isomer | energy |
|---|---|
| C=C/N=C(\Cl)SCl | 0 |
| C=CS/C(Cl)=N/Cl | 81 |
| C=CN(Cl)C(=S)Cl | 91 |